Computed reactions, easiest found (electronic energies, gas phase; reactants and products apart)

N#CN(CBr)N=C=S

| product | reaction energy (kJ/mol) | barrier (kJ/mol) | kind |
|---|---|---|---|
| N#CSN=C=NCBr | -48 ± 2 | 86 ± 2 | [3,3] sigmatropic shift |
| N#C/N=C\Br.N#CS | -42 ± 2 | 144 ± 9 |  |
| C=NC#N.N#CSBr | -14 ± 2 | 167 ± 2 |  |
| [S-]c1nn(CBr)c#[n+]1 | 159 ± 9 | 203 ± 9 | ring closure (ring of 5) |
| N#CN(CBr)C1=NS1 | 37 ± 2 | 204 ± 9 |  |

CC(=O)N(C)O.O=C1N=NP1

| product | reaction energy (kJ/mol) | barrier (kJ/mol) | kind |
|---|---|---|---|
| CN(O)C(C)(O)N1N=PC1=O | -50 ± 3 | 87 ± 3 | addition |
| CN(O)C(C)(O)P1N=NC1=O | -15 ± 3 | 121 ± 3 | addition |

C=CO[C@@H](O)N[C@H](C)C=O

| product | reaction energy (kJ/mol) | barrier (kJ/mol) | kind |
|---|---|---|---|
| CC(C=O)NC=O.CC=O | -59 ± 3 | 105 ± 3 | loss of acetaldehyde |
| C=CO/C=N/C(C)C=O.O | 42 ± 3 | 248 ± 3 | loss of water |